Lowest calculated barriers found (gas phase, electronic energies; reactants and products apart; closed-shell steps only)

reactant: C=C([SiH3])CS.NC(O)OCF
product: O[C@H](NC[C@H]([SiH3])CS)OCF
barrier: 50.5 ± 0.8 kcal/mol
reaction energy: -14.6 ± 0.8 kcal/mol

reactant: C=C(O[C@H](N)S)[C@@H](N)C#CF
product: CC(=O)C(N)C#CF.NC=S
barrier: 25.3 ± 0.8 kcal/mol
reaction energy: -13.2 ± 0.8 kcal/mol

reactant: C=C(O[C@H](N)S)[C@@H](N)C#CF
product: CC(=O)C(N)C#CF.N=CS
barrier: 33.1 ± 0.8 kcal/mol
reaction energy: -2.1 ± 0.8 kcal/mol

reactant: C=C(O[C@H](N)S)[C@@H](N)C#CF
product: C=C(O)C(N)C#CF.NC=S
barrier: 33.2 ± 0.8 kcal/mol
reaction energy: -2.9 ± 0.8 kcal/mol

reactant: C=C(O[C@H](N)S)[C@@H](N)C#CF
product: C=C(O[C@H]([NH3+])[S-])[C@@H](N)C#CF
barrier: 33.8 ± 0.8 kcal/mol
reaction energy: 17.6 ± 0.8 kcal/mol

reactant: C=C(O[C@H](N)S)[C@@H](N)C#CF
product: C=C(O)C(N)C#CF.N=CS
barrier: 41.3 ± 0.8 kcal/mol
reaction energy: 8.2 ± 0.8 kcal/mol

reactant: C[BH-](C)[SH+]Cc1ccncc1
product: CB(C)S.Cc1ccncc1
barrier: 63.9 ± 0.8 kcal/mol
reaction energy: -26.6 ± 0.8 kcal/mol

reactant: C=C(CC)C1B(C)C1(C)C
product: C=C(C)B(C)/C=C(\C)CC
barrier: 30.4 ± 0.7 kcal/mol
reaction energy: -23.2 ± 0.7 kcal/mol

reactant: C=C(CC)C1B(C)C1(C)C
product: CCC1=CB(C)C(C)(C)C1
barrier: 50.9 ± 0.7 kcal/mol
reaction energy: -42.8 ± 0.7 kcal/mol

reactant: C=C(OCSC)C1=CC1
product: C=C1OC(SC)C12CC2
barrier: 53.0 ± 0.7 kcal/mol
reaction energy: -26.2 ± 0.6 kcal/mol

reactant: C=C(OCSC)C1=CC1
product: CC1(C2=CC2)CSCO1
barrier: 59.9 ± 2.1 kcal/mol
reaction energy: -14.9 ± 0.6 kcal/mol

reactant: C=C(OCSC)C1=CC1
product: CSCOC(C)=C1C=C1
barrier: 64.8 ± 0.6 kcal/mol
reaction energy: 11.2 ± 0.6 kcal/mol

reactant: C=C(OCSC)C1=CC1
product: CSCOC1=C2CC2C1
barrier: 70.1 ± 0.6 kcal/mol
reaction energy: 21.8 ± 0.6 kcal/mol

reactant: C=C(OCSC)C1=CC1
product: C#CC1=CC1.CSCO
barrier: 80.0 ± 0.6 kcal/mol
reaction energy: 32.3 ± 0.7 kcal/mol

reactant: C=C(OCSC)C1=CC1
product: CC1=C2CC2CSCO1
barrier: 82.9 ± 0.6 kcal/mol
reaction energy: -32.7 ± 0.7 kcal/mol

reactant: CC/C(C)=C(\Cl)CC(O)CC
product: C=C(Cl)C(C)CC.CCC=O
barrier: 48.4 ± 0.8 kcal/mol
reaction energy: 16.3 ± 0.8 kcal/mol

reactant: CC/C(C)=C(\Cl)CC(O)CC
product: CC/C(C)=C(/C)Cl.CCC=O
barrier: 89.2 ± 0.8 kcal/mol
reaction energy: 14.6 ± 0.8 kcal/mol

reactant: CC/C(C)=C(\Cl)CC(O)CC
product: CC.CC/C(C)=C(\Cl)CC=O
barrier: 91.1 ± 0.8 kcal/mol
reaction energy: 16.4 ± 0.8 kcal/mol

reactant: CC/C(C)=C(\Cl)CC(O)CC
product: CC[C@H](C)[C@]1(Cl)CC[C@@H](O)C1
barrier: 104.2 ± 0.8 kcal/mol
reaction energy: -13.9 ± 0.8 kcal/mol

reactant: C[C@@H](F)[C@H](C)N=C=O
product: C=CC(C)F.N#CO
barrier: 60.9 ± 0.6 kcal/mol
reaction energy: 45.5 ± 0.6 kcal/mol

reactant: C[C@@H](F)[C@H](C)N=C=O
product: C=CC(C)N=C=O.F
barrier: 61.4 ± 0.6 kcal/mol
reaction energy: 17.2 ± 0.6 kcal/mol

reactant: C[C@@H](F)[C@H](C)N=C=O
product: C/C=C(/C)N=C=O.F
barrier: 63.9 ± 0.6 kcal/mol
reaction energy: 10.3 ± 0.6 kcal/mol

reactant: C[C@@H](F)[C@H](C)N=C=O
product: C/C=C(/C)F.N#CO
barrier: 64.8 ± 0.6 kcal/mol
reaction energy: 41.2 ± 0.6 kcal/mol

reactant: C[C@@H](F)[C@H](C)N=C=O
product: C=CC(C)F.N=C=O
barrier: 73.5 ± 0.6 kcal/mol
reaction energy: 20.9 ± 0.6 kcal/mol

reactant: C[C@@H](F)[C@H](C)N=C=O
product: C/C=N\C=O.C=CF
barrier: 77.5 ± 0.6 kcal/mol
reaction energy: 46.4 ± 0.6 kcal/mol

reactant: C[C@@H](F)[C@H](C)N=C=O
product: C[C@@H]1N=C(O)C[C@H]1F
barrier: 82.8 ± 0.6 kcal/mol
reaction energy: 1.2 ± 0.6 kcal/mol

reactant: C[C@@H](F)[C@H](C)N=C=O
product: C[C@@H]1NC(=O)C[C@H]1F
barrier: 92.5 ± 0.6 kcal/mol
reaction energy: -9.8 ± 0.6 kcal/mol

reactant: CCC(=O)C(=O)P(C)N.F
product: CCC(O)(F)C(=O)P(C)N
barrier: 37.6 ± 0.7 kcal/mol
reaction energy: -10.9 ± 0.7 kcal/mol

reactant: FC1=C2CC(BS2)S1
product: FC(=S)C1=[S+][BH-]=CC1
barrier: 20.7 ± 2.1 kcal/mol
reaction energy: -12.2 ± 2.1 kcal/mol

reactant: FC1=C2CC(BS2)S1
product: FBC1CC([S-])=C=[S+]1
barrier: 55.2 ± 0.6 kcal/mol
reaction energy: -10.9 ± 0.6 kcal/mol

reactant: FC1=C2CC(BS2)S1
product: BSc1ccsc1F
barrier: 56.3 ± 0.6 kcal/mol
reaction energy: -30.9 ± 0.6 kcal/mol

reactant: CN1OCOC(=O)S1
product: C=O.CN=S.O=C=O
barrier: 27.1 ± 0.6 kcal/mol
reaction energy: -8.2 ± 2.1 kcal/mol

reactant: CN1OCOC(=O)S1
product: CNSC(=O)OC=O
barrier: 41.2 ± 2.1 kcal/mol
reaction energy: -40.8 ± 0.6 kcal/mol

reactant: CN1OCOC(=O)S1
product: C=NOCOC(O)=S
barrier: 60.1 ± 0.6 kcal/mol
reaction energy: -2.3 ± 0.6 kcal/mol

reactant: CC(C)(N)[C@]1(C)C[C@]1(C)CN
product: C=C(C(C)(C)N)C(C)(C)CN
barrier: 80.5 ± 2.1 kcal/mol
reaction energy: -6.5 ± 0.8 kcal/mol

reactant: CC(C)(N)[C@]1(C)C[C@]1(C)CN
product: CC(C)=N.C[C@H]1C[C@]1(C)CN
barrier: 94.9 ± 0.8 kcal/mol
reaction energy: 9.4 ± 0.8 kcal/mol

reactant: C=NCN(C)C(=C)C(=O)Cl
product: C=NCC/C(=N\C)C(=O)Cl
barrier: 30.3 ± 0.7 kcal/mol
reaction energy: -6.7 ± 0.7 kcal/mol

reactant: C=NCN(C)C(=C)C(=O)Cl
product: C=NC.C=NC(=C)C(=O)Cl
barrier: 49.1 ± 0.7 kcal/mol
reaction energy: 19.9 ± 0.7 kcal/mol

reactant: C=NCN(C)C(=C)C(=O)Cl
product: C=NC(Cl)N(C)C(=C)C=O
barrier: 51.9 ± 0.7 kcal/mol
reaction energy: 3.4 ± 0.7 kcal/mol

reactant: C=NCN(C)C(=C)C(=O)Cl
product: C=NCN(C)C1=C(Cl)OC1
barrier: 65.7 ± 0.7 kcal/mol
reaction energy: 37.1 ± 0.7 kcal/mol

reactant: C=NCN(C)C(=C)C(=O)Cl
product: C=C1N(C)C=NCC1(O)Cl
barrier: 90.3 ± 2.1 kcal/mol
reaction energy: -18.9 ± 0.7 kcal/mol